Easiest reactions found, calculated (electronic energies, gas phase; products apart; closed-shell steps only; ±0.02 eV)

# CC[C@]1(C)C[C@]1(N)Cl
→ CCC1(C)CC1=N.Cl: activation energy 1.53 eV; ΔE 1.17 eV  (loss of hydrogen chloride)
→ C=C(N)C(C)(Cl)CC: activation energy 1.81 eV; ΔE -0.41 eV
→ CC[C@]1(C)[CH-][C@]1([NH3+])Cl: activation energy 3.35 eV; ΔE 3.15 eV  ([1,3] hydrogen shift)


# CN1CCC2CC2=N1
→ C=C1C=NN(C)CC1: activation energy 2.92 eV; ΔE -1.61 eV